Computed reactions, easiest found (gas phase, electronic energies; reactants and products apart; closed-shell steps only; from a machine-learned potential)

Reactant: O=[O+][O-].[SiH3]Cl
Product: [SiH3]OOOCl
Barrier: 1.34 ± 0.02 eV
Reaction energy: 0.00 ± 0.02 eV

Reactant: C=CC(=C)C.OCC[SiH2]Cl
Product: CC(C)=CC[SiH](Cl)CCO
Barrier: 1.32 ± 0.03 eV
Reaction energy: -1.45 ± 0.03 eV

Reactant: C=CC(=C)C.OCC[SiH2]Cl
Product: CC(C)=CCOCC[SiH2]Cl
Barrier: 2.17 ± 0.03 eV
Reaction energy: -0.60 ± 0.03 eV

Reactant: C=CC(=C)C.OCC[SiH2]Cl
Product: C/C=C(\C)C[SiH](Cl)CCO
Barrier: 2.19 ± 0.03 eV
Reaction energy: -1.36 ± 0.03 eV

Reactant: C=CC(=C)C.OCC[SiH2]Cl
Product: C/C=C(/C)COCC[SiH2]Cl
Barrier: 2.38 ± 0.03 eV
Reaction energy: -0.58 ± 0.03 eV

Reactant: C=CC(=C)C.OCC[SiH2]Cl
Product: C/C=C(/C)CC(CO)[SiH2]Cl
Barrier: 2.41 ± 0.09 eV
Reaction energy: -0.92 ± 0.03 eV

Reactant: C=CC(=C)C.OCC[SiH2]Cl
Product: C=C(C)CCOCC[SiH2]Cl
Barrier: 2.49 ± 0.03 eV
Reaction energy: -0.57 ± 0.03 eV

Reactant: Cl[SiH2]c1cccs1.Nc1ccccc1
Product: N[C@@H]1C=C[C@@H]([Si@H](Cl)c2cccs2)C=C1
Barrier: 1.84 ± 0.04 eV
Reaction energy: 0.21 ± 0.04 eV

Reactant: Cl[SiH2]c1cccs1.Nc1ccccc1
Product: NC1=CCC=C[C@H]1[Si@@H](Cl)c1cccs1
Barrier: 1.87 ± 0.04 eV
Reaction energy: -0.06 ± 0.04 eV

Reactant: Cl[SiH2]c1cccs1.Nc1ccccc1
Product: N=C1C=CC=C[C@H]1[C@H]1C=CS[C@@H]1[SiH2]Cl
Barrier: 2.09 ± 0.04 eV
Reaction energy: 1.06 ± 0.04 eV

Reactant: Cl[SiH2]c1cccs1.Nc1ccccc1
Product: N[C@]12C=CC=C[C@H]1[C@@H]1C=C[C@@]2([SiH2]Cl)S1
Barrier: 2.30 ± 0.04 eV
Reaction energy: 1.39 ± 0.04 eV

Reactant: Cl[SiH2]c1cccs1.Nc1ccccc1
Product: N=C1C=CC=C[C@H]1[C@H]1CC=C([SiH2]Cl)S1
Barrier: 2.40 ± 0.04 eV
Reaction energy: 1.03 ± 0.04 eV

Reactant: Cl[SiH2]c1cccs1.Nc1ccccc1
Product: Nc1cccc(C2([SiH2]Cl)C=CCS2)c1
Barrier: 2.78 ± 0.04 eV
Reaction energy: -0.08 ± 0.04 eV

Reactant: CN1SNCC1N
Product: CNSNCC=N
Barrier: 2.14 ± 0.02 eV
Reaction energy: 0.22 ± 0.02 eV

Reactant: CN1SNCC1N
Product: CNC(N)CN=S
Barrier: 2.20 ± 0.02 eV
Reaction energy: 0.78 ± 0.09 eV

Reactant: CN1SNCC1N
Product: C=NC(N)CNS
Barrier: 2.52 ± 0.09 eV
Reaction energy: 0.25 ± 0.02 eV

Reactant: CN1SNCC1N
Product: CNSN(C)C=N
Barrier: 4.30 ± 0.02 eV
Reaction energy: -0.07 ± 0.02 eV

Reactant: CS.Cl[SiH2]Cl
Product: CS[SiH](Cl)Cl.[H][H]
Barrier: 1.96 ± 0.02 eV
Reaction energy: -0.53 ± 0.02 eV

Reactant: CS.Cl[SiH2]Cl
Product: Cl.SC[SiH2]Cl
Barrier: 3.02 ± 0.02 eV
Reaction energy: 0.96 ± 0.02 eV

Reactant: CS.Cl[SiH2]Cl
Product: SC[SiH](Cl)Cl.[H][H]
Barrier: 3.10 ± 0.02 eV
Reaction energy: 0.07 ± 0.02 eV

Reactant: CS.Cl[SiH2]Cl
Product: CCl.S[SiH2]Cl
Barrier: 3.38 ± 0.02 eV
Reaction energy: 0.50 ± 0.02 eV

Reactant: C[C@H]1S[C@H]2OC[C@@H]1S2
Product: C[C@@H](S)[C@@H]1CO[C]S1
Barrier: 2.55 ± 0.02 eV
Reaction energy: 1.58 ± 0.03 eV

Reactant: C[C@H]1S[C@H]2OC[C@@H]1S2
Product: C[C@H]1S[C]S[C@H]1CO
Barrier: 3.01 ± 0.02 eV
Reaction energy: 1.17 ± 0.03 eV

Reactant: C[C@H]1S[C@H]2OC[C@@H]1S2
Product: CC1=CCOC(S)S1
Barrier: 3.07 ± 0.02 eV
Reaction energy: 0.42 ± 0.03 eV